Calculated reactions, lowest barriers found (gas phase, electronic energies; products apart; closed-shell steps only; machine-learned potential)

reaction, barrier, reaction energy (kcal/mol)
NC(=O)c1cccc2ccccc12 >> N=C=O.c1ccc2ccccc2c1  76.5 ± 0.9  16.0 ± 0.9
COCC[C@H]1N[C@H](C)N1N >> CC=N.COCC/C=N/N  43.5 ± 2.2  1.6 ± 0.7
C=C(C)COCCCC >> CC[C@H]1COC[C@@H](C)C1  105.4 ± 0.4  -20.9 ± 0.4
O=C(CO)/C(O)=C\S >> OC/C(O)=C(\O)C=S  9.8 ± 0.6  3.6 ± 0.6
O=C(CO)/C(O)=C\S >> C=O.O=C/C(O)=C\S  103.6 ± 0.6  24.1 ± 0.6
O=C(CO)/C(O)=C\S >> O=C=CS.O=CCO  108.7 ± 0.6  25.8 ± 0.6
COCN[C@]1(F)O[C@H]1Cl >> COCNC(F)(Cl)C=O  19.6 ± 0.6  -16.9 ± 0.6
COCN[C@]1(F)O[C@H]1Cl >> COC/N=C(\F)OCCl  47.5 ± 0.6  -13.6 ± 0.6
COCN[C@]1(F)O[C@H]1Cl >> C[O+]1CN[C@@]([O-])(F)[C@@H]1Cl  50.9 ± 0.6  34.3 ± 0.6
COCN[C@]1(F)O[C@H]1Cl >> COC/N=C1\OC1Cl.F  53.4 ± 0.6  20.9 ± 0.6
COCN[C@]1(F)O[C@H]1Cl >> C=N[C@]1(F)O[C@H]1Cl.CO  56.8 ± 0.6  18.9 ± 0.7
COCN[C@]1(F)O[C@H]1Cl >> COC/N=C1/OC1Cl.F  57.2 ± 0.7  20.3 ± 0.6
COCN[C@]1(F)O[C@H]1Cl >> COC/N=C(/F)C(O)Cl  61.6 ± 0.6  -12.9 ± 0.6
C=C(O)C(C)(F)C#N >> C=C=O.CC(F)=C=N  59.6 ± 0.6  45.8 ± 0.6
C=C(O)C(C)(F)C#N >> CC(=O)C(C)(F)C#N  61.3 ± 0.6  -10.7 ± 0.6
C=C(O)C(C)(F)C#N >> C#CC(C)(F)C#N.O  83.5 ± 0.6  34.2 ± 0.6
C=C(O)C(C)(F)C#N >> C#CO.CC(F)=C=N  93.8 ± 0.6  79.4 ± 0.6
N=C(O)C1CCCOC1=O >> NC(=O)C1CCCOC1=O  38.1 ± 0.7  -12.2 ± 0.7
N=C(O)C1CCCOC1=O >> N#CO.OC1=CCCCO1  57.9 ± 0.7  47.9 ± 0.7
N=C(O)C1CCCOC1=O >> N/C(O)=C1/CCCOC1=O  63.2 ± 0.7  -1.0 ± 0.7
N=C(O)C1CCCOC1=O >> N#CC1CCCOC1=O.O  71.7 ± 0.7  14.6 ± 0.7
N=C(O)C1CCCOC1=O >> OC1=N[C@]2(O)OCCC[C@H]12  72.2 ± 0.7  27.6 ± 0.7
N=C(O)C1CCCOC1=O >> C=CCC(C(=N)O)C(=O)O  74.1 ± 0.7  11.4 ± 0.7
N=C(O)C1CCCOC1=O >> O=C1N=C(O)C1CCCO  76.4 ± 0.7  30.4 ± 0.7
N=C(O)C1CCCOC1=O >> N=C(O)C(C=O)CCC=O  76.5 ± 0.7  23.1 ± 0.7
CCC(=O)C(C)(Cl)CF >> C=C(CF)C(=O)CC.Cl  57.2 ± 0.6  16.8 ± 0.6
CCC(=O)C(C)(Cl)CF >> CCC(=O)/C(C)=C/F.Cl  59.7 ± 0.6  14.2 ± 0.6
CCC(=O)C(C)(Cl)CF >> C/C=C(\O)C(C)(Cl)CF  75.3 ± 0.6  10.1 ± 0.6
CCC(=O)C(C)(Cl)CF >> C=C.CC(Cl)(C=O)CF  85.0 ± 0.6  32.5 ± 0.6
CCC(=O)C(C)(Cl)CF >> C=C(Cl)CF.CCC=O  86.1 ± 0.7  30.5 ± 0.6
CCC(=O)C(C)(Cl)CF >> CC(Cl)CF.CC=C=O  91.0 ± 0.6  27.9 ± 0.6